Ring closure (ring of 6), calculated (gas phase, no zero-point energy; closed-shell steps only; machine-learned potential)

(reaction energy, barrier; kcal/mol)
CC(=N/C=N)/N=C/[SiH3]>>CC1=NC([SiH3])NC=N1  -18.8 ± 0.6  22.2 ± 0.6
C=C1N/C1=C\C=S>>C1=CC2=C(CS1)N2  17.3 ± 0.5  43.4 ± 0.7
C=C1C(O)=C(C#CS)CC1C>>CC1CC2=C=C(S)CC1=C2O  73.6 ± 0.8  78.3 ± 0.8
C=CC#C/C(C)=C/P>>CC1=C=C=CCC1P  33.8 ± 0.6  87.1 ± 2.1